Computed reactant, transition state and product (gas phase, electronic energies; ±0.6 kcal/mol)

O=N[C@]12CC[C@@H](F)N1C2 → O/N=C1\CCC(F)=NC1

Reactant (Å):
O 0.83 -1.43 2.64
N 1.15 -0.37 2.16
C 0.36 -0.04 0.98
C -0.50 -1.06 0.29
C -0.65 -0.48 -1.11
C 0.61 0.35 -1.31
F 0.36 1.45 -2.09
N 1.11 0.78 -0.00
C 0.06 1.40 0.81
H -1.45 -1.22 0.80
H 0.03 -2.01 0.28
H -1.52 0.18 -1.18
H -0.76 -1.24 -1.88
H 1.41 -0.21 -1.79
H 0.44 2.10 1.54
H -0.88 1.66 0.35

Transition state (Å), 57.0 kcal/mol above it:
O 1.66 -1.34 0.76
N 1.32 -0.36 1.56
C 0.05 -0.00 1.22
C -0.85 -0.88 0.39
C -0.59 -0.49 -1.09
C 0.72 0.26 -1.01
F 1.33 0.54 -2.19
N 0.83 1.28 -0.11
C -0.13 1.44 0.99
H -1.88 -0.69 0.67
H -0.60 -1.92 0.56
H -1.37 0.16 -1.47
H -0.50 -1.35 -1.75
H 1.44 -0.64 -0.43
H 0.29 2.12 1.72
H -1.13 1.73 0.68

Product (Å), at -39.3 kcal/mol:
O 0.89 -2.12 1.66
N 1.10 -0.73 1.67
C 0.29 -0.12 0.90
C -0.74 -0.74 0.00
C -0.46 -0.26 -1.42
C -0.08 1.18 -1.43
F -0.15 1.71 -2.67
N 0.28 1.93 -0.50
C 0.39 1.37 0.84
H -1.73 -0.38 0.32
H -0.73 -1.82 0.07
H -1.33 -0.40 -2.07
H 0.36 -0.83 -1.87
H 1.57 -2.43 2.27
H 1.34 1.69 1.27
H -0.40 1.82 1.44

Changing bonds at start, saddle and product (Å; atoms numbered as listed): C3-N8 1.48, 2.01, 2.49; C6-H14 1.09, 1.29, 5.43; O1-H14 4.63, 1.39, 0.96